Isomers, calculated energies in kJ/mol (gas phase, no zero-point energy; best shapes found; ±3 kJ/mol)

C/C=C(/F)CCC(N)=O < C=C[C@@]1(F)CC[C@H](N)O1 < C=CC(O)(F)CCC=N < C=CC(O)(F)C/C=C/N < C=C/C(F)=C/CC(N)O < C=C=C(F)CCC(N)O
0, 44, 81, 94, 111, 193

NN1COCC1Br < C=C(Br)N(N)CO < [CH2-][OH+]CC(Br)N=N
0, 36, 399

CC(=N)CC=C=CC(C)C < CC1(C)C=C=CCC1(C)N < CC1(C)C=[C-]C=CC1(C)[NH3+]
0, 73, 219

CS(=O)(=O)C(O)C(=O)CO < CS1(=O)(O)OCC(=O)C1O < CS(=O)(O)=C(O)C(=O)CO < C=S(=O)(O)C(O)C(=O)CO
0, 163, 171, 194